[1,3] hydrogen shift, calculated (electronic energies, gas phase; closed-shell steps only)

barrier, reaction energy in kJ/mol
- O=C=C=C1CC(O)=C=N1 → O=C=C=C1CC(=O)C=N1: 49 ± 9, -295 ± 9
- CC/C(=N\C)C(C)CC → CC/C(C)=C(/CC)NC: 282 ± 3, 22 ± 3
- C=C(C)C(P)=C=N/N=C/C → C=C(C)C(=P)/C=N/N=C/C: 176 ± 3, -50 ± 3
- CCCSSCS(C)(=O)=O → CCCSSC=S(C)(=O)O: 242 ± 3, 158 ± 3
- CN(N)C(N)=C=C=C=O → CN(N)C(=N)C=C=C=O: 187 ± 3, -71 ± 3
- CNN(C)C(=S)C(Cl)CC=O → CNN(C)C(=S)C(Cl)/C=C/O: 293 ± 3, 48 ± 3
- C=NCCC(=O)OC(N)=O → C=NCCC(=O)OC(=N)O: 230 ± 3, 69 ± 3
- CSSCCC(C)=O → CSSC/C=C(/C)O: 295 ± 2, 37 ± 2
- CSCSSCC(N)=O → CSCSSCC(=N)O: 207 ± 3, 57 ± 3
- CO[C@H](C)C(=O)[C@H](C)CSC → CO/C(C)=C(/O)C(C)CSC: 301 ± 3, 44 ± 3
- C[C@H]1C2=C=C(O)[C@H](C)SN21 → C[C@H]1C2=CC(=O)[C@H](C)SN21: 151 ± 3, -164 ± 3
- NC1=C([SiH3])NC1 → N=C1CNC1[SiH3]: 317 ± 2, -11 ± 2
- NC1=CCCN1S → N=C1CCCN1S: 270 ± 2, -43 ± 2
- C=CC(=O)SSNS → C=CC(=O)S[SH+]N[S-]: 203 ± 3, 172 ± 3
- CSSCOC(C)=O → C=C(O)OCSSC: 316 ± 2, 116 ± 2
- CS(=O)CSSCc1cccs1 → C[S+](O)[CH-]SSCc1cccs1: 204 ± 4, 89 ± 4
- CBC(C)C(=N)CC → CBC(C)/C(N)=C\C: 280 ± 2, 17 ± 2
- S=CC1ONCS1 → S/C=C1/ONCS1: 270 ± 2, -17 ± 2
- CN=C=C=NN → C=NC=C=NN: 283 ± 2, -44 ± 2
- C/C=C/[C@]1(N)C[C@H]1OC → C/C=C/[C@]1([NH3+])[CH-][C@H]1OC: 279 ± 3, 253 ± 3
- CN(N)C(N)=C=C=C=O → C[NH+](N)C(=N)C#C[C-]=O: 202 ± 9, 138 ± 9
- COCCSSCOC(C)=O → C=C(O)OCSSCCOC: 316 ± 3, 123 ± 3
- CCN(O)C(O)=C=CO → CCN(O)C(=O)/C=C\O: 123 ± 3, -205 ± 3
- CC(C(F)=S)N(C)N → C/C(=C(/F)[S-])N(C)[NH3+]: 208 ± 2, 143 ± 2
- CC(N)(CN)CN → CC([NH3+])([CH-]N)CN: 311 ± 2, 264 ± 2